[1,5] shift of a group, calculated barrier and reaction energy (gas phase, no zero-point energy; closed-shell steps only; from a machine-learned potential, ±2 kJ/mol)

(barrier, reaction energy; kJ/mol)
C=CC(C)=C=NC=O | C/C(C#N)=C/CC=O | 164 | -105
CCC1=C=C(C)C=C(O)[SiH]1O | CC[C@]1(O)C=C(C)C#C[Si@H]1O | 241 | 24
NN1[C@H](Cl)C2=CC=N[C@]21Cl | NN1C2=NC=C[C@]2(Cl)[C@H]1Cl | 116 | -20
CC=C=C(Br)N=O | C#C/C(Br)=N\OC | 295 | 6
CC1=NC(N)C=C1 | CC1=CC(N)C=N1 | 190 | 30